Computed reactions and their energies (gas phase, no zero-point energy; from a machine-learned potential, ±2 kJ/mol)

From CCCC(N)/N=C/O

| product | reaction energy (kJ/mol) |
|---|---|
| CCCC(N)NC=O | -48 |